Computed reactions, easiest found (gas phase, electronic energies; products apart)

reaction, barrier, reaction energy (kJ/mol)
OO[C@@]12CC[C@]1(O)C2 -> O.O=C1CCC(=O)C1 | 30 ± 1 | -426 ± 1
OO[C@@]12CC[C@]1(O)C2 -> O.O=C1CCC12CO2 | 184 ± 8 | -230 ± 1
C/C=C(S)/C(S)=N\N -> C/C=C(\S)C(=S)NN | 121 ± 2 | -43 ± 2
C/C=C(S)/C(S)=N\N -> CC/C(S)=C(/S)N=N | 129 ± 2 | +2 ± 2
C/C=C(S)/C(S)=N\N -> C/C=C([S-])/C(S)=[NH+]/N | 203 ± 2 | +42 ± 2
C/C=C(S)/C(S)=N\N -> CC=C=C(S)N=N.S | 247 ± 2 | +162 ± 2